Calculated reactions (gas phase, no zero-point energy; relative to separate molecules; machine-learned potential, ±4 kJ/mol)

CONC(O)[SH:3].N[C:1]1=[CH:2]CC1=O>>CON[C@@H](O)[S:3][C@:1]1(N)C(=O)C[CH2:2]1
broken S3-H4; formed C1-S3, C2-H4
barrier 139 kJ/mol, ΔE -94 kJ/mol

CONC(O)[SH:3].N[C:1]1=[CH:2]CC1=O>>CON[C@@H](O)[S:3][C@@:1]1(N)C(=O)C[CH2:2]1
broken S3-H4; formed C1-S3, C2-H4
barrier 143 kJ/mol, ΔE -98 kJ/mol

CONC(S)[OH:3].N[C:1]1=[CH:2]CC1=O>>CON[C@H](S)[O:3][C@@:1]1(N)C(=O)C[CH2:2]1
broken O3-H4; formed C1-O3, C2-H4
barrier 172 kJ/mol, ΔE -53 kJ/mol

CONC(S)[OH:3].N[C:1]1=CC[C:2]1=O>>CONC(S)[O:3][C:2](=O)C/C=[CH:1]/N
broken C1-C2, O3-H4; formed C1-H4, C2-O3
barrier 231 kJ/mol, ΔE -136 kJ/mol